Loss of methanol, calculated barrier (gas phase, electronic energies; closed-shell steps only)

barrier in kJ/mol
- CON(C)/C(C)=C\O → C/N=C(/C)C=O.CO: 111 ± 2
- COCC1C(=O)SSC1=O → C=C1C(=O)SSC1=O.CO: 175 ± 3
- CCC(O)(OC)[SiH](C)C → CCC(=O)[SiH](C)C.CO: 185 ± 3
- CON(N)CCCl → CO.N/N=C/CCl: 191 ± 2
- C=C(CO)CC(O)OC → C=C(CO)CC=O.CO: 202 ± 2
- COC1(NS)CCCC1 → CO.SN=C1CCCC1: 222 ± 3
- CO/C(P)=C1/CC1C → CC1CC1=C=P.CO: 235 ± 2
- COCC#CN → C=C=C=N.CO: 252 ± 2
- CCP(Br)CCOC → C=CP(Br)CC.CO: 261 ± 2
- COC(C)(CP)[SiH2]CC(C)C → C=C(CP)[SiH2]CC(C)C.CO: 262 ± 3
- C=C(C#CCSC)OC → C=C=C=C=CSC.CO: 313 ± 3
- COC1(F)CCOC1 → CO.FC1=COCC1: 356 ± 2